Lowest calculated barriers found (gas phase, electronic energies; relative to separate molecules; products apart, ions in contact; closed-shell steps only)

{"reactant": "CCC(=O)OC(C)(C)/C=C/N", "reactions_ev": [{"product": "CCC(=O)OC(N)C=C(C)C", "barrier": 1.16, "reaction_energy": -0.07, "error": 0.03, "type": "[3,3] sigmatropic shift"}, {"product": "CC(C)=CC=N.CCC(=O)O", "barrier": 1.27, "reaction_energy": 0.43, "error": 0.03}, {"product": "C/C=C(\\O)OC(C)(C)/C=C/N", "barrier": 3.39, "reaction_energy": 1.2, "error": 0.03, "type": "[1,3] hydrogen shift"}]}
{"reactant": "CS/C(C)=N\\N.O=C1CCCO1", "reactions_ev": [{"product": "CSC(C)(NN)OC1=CCCO1", "barrier": 1.86, "reaction_energy": 1.1, "error": 0.04, "type": "addition"}, {"product": "CS[C@@](C)(N=N)[C@]1(O)CCCO1", "barrier": 2.21, "reaction_energy": 0.36, "error": 0.04, "type": "addition"}]}
{"reactant": "CCO/C=C\\OCO", "reactions_ev": [{"product": "C=O.CCOCC=O", "barrier": 1.89, "reaction_energy": 0.46, "error": 0.01, "type": "loss of formaldehyde"}, {"product": "C=C.O=CCOCO", "barrier": 2.07, "reaction_energy": 0.49, "error": 0.02, "type": "loss of ethylene"}]}
{"reactant": "CC1(C)SC1C(N)=O", "reactions_ev": [{"product": "CC1(C)SC1C(=N)O", "barrier": 2.05, "reaction_energy": 0.53, "error": 0.02, "type": "[1,3] hydrogen shift"}, {"product": "CC(C)=C(S)C(N)=O", "barrier": 2.27, "reaction_energy": 0.2, "error": 0.09}, {"product": "C=C(C)C(S)C(N)=O", "barrier": 2.36, "reaction_energy": 0.32, "error": 0.02}, {"product": "CC1(C)S/C1=C(\\N)O", "barrier": 2.83, "reaction_energy": 1.45, "error": 0.02, "type": "[1,3] hydrogen shift"}, {"product": "CC1(C)CS1.N=C=O", "barrier": 3.55, "reaction_energy": 0.79, "error": 0.02, "type": "loss of isocyanic acid"}]}
{"reactant": "CC1=CNN=C(Cl)C1", "reactions_ev": [{"product": "CC1=C[NH2+][N-]C(Cl)=C1", "barrier": 1.94, "reaction_energy": 1.4, "error": 0.02, "type": "hydrogen shift"}, {"product": "C=C(C)C=N.N#CCl", "barrier": 2.14, "reaction_energy": 0.78, "error": 0.02, "type": "retro-[4+2] cycloaddition"}, {"product": "C[C@@]12CN=N[C@]1(Cl)C2", "barrier": 3.25, "reaction_energy": 0.82, "error": 0.03}]}
{"reactant": "N=C=C=CC1=CCOC=C1", "reactions_ev": [{"product": "C=C/C(C=C=C=N)=C\\C=O", "barrier": 1.09, "reaction_energy": 0.28, "error": 0.03, "type": "ring opening"}, {"product": "N#C/C=C\\C1=CCOC=C1", "barrier": 3.14, "reaction_energy": -1.6, "error": 0.03}]}
{"reactant": "CCC1([SiH3])CC12CCC2", "reactions_ev": [{"product": "CC/C([SiH3])=C/C1CCC1", "barrier": 2.98, "reaction_energy": -0.26, "error": 0.09}, {"product": "C/C=C(\\[SiH3])C1(C)CCC1", "barrier": 3.12, "reaction_energy": -0.35, "error": 0.09}, {"product": "CCC[C@@]12C[C@]1(CC)[SiH2]2", "barrier": 3.88, "reaction_energy": 0.23, "error": 0.03}, {"product": "CCCC1=CC1([SiH3])CC", "barrier": 4.68, "reaction_energy": 0.84, "error": 0.03}]}
{"reactant": "N#CC1=CCO1.OP1N2OCSN21", "reactions_ev": [{"product": "N#C[C@@H]1OC[C@H]1OP1N2OCSN21", "barrier": 2.39, "reaction_energy": -0.76, "error": 0.04, "type": "addition"}]}
{"reactant": "BCCSCN.N#CC1N=C1F", "reactions_ev": [{"product": "BCCSCNC(=N)C1N=C1F", "barrier": 2.24, "reaction_energy": -0.88, "error": 0.04, "type": "addition"}]}
{"reactant": "CC(C)(C)[O+]1CC1CF", "reactions_ev": [{"product": "CC(C)C[O+]1CC1CF", "barrier": 1.6, "reaction_energy": 0.35, "error": 0.03}, {"product": "C/C(CF)=[O+]\\C(C)(C)C", "barrier": 1.64, "reaction_energy": -1.04, "error": 0.03}, {"product": "C/C(CF)=[O+]/C(C)(C)C", "barrier": 1.74, "reaction_energy": -1.0, "error": 0.03}, {"product": "C=C1C[O+]1C(C)(C)C.F", "barrier": 3.22, "reaction_energy": 0.69, "error": 0.03, "type": "loss of hydrogen fluoride"}]}
{"reactant": "CCP(C)C=N.NC(N)=C(O)O", "reactions_ev": [{"product": "CCP(C)C(N)NC(N)=C(O)O", "barrier": 1.89, "reaction_energy": -0.71, "error": 0.04, "type": "addition"}, {"product": "CCP(C=N)CC(O)(O)[C-](N)[NH3+]", "barrier": 3.11, "reaction_energy": 1.36, "error": 0.04, "type": "addition"}, {"product": "C=N.CCP(C)NC(N)=C(O)O", "barrier": 3.57, "reaction_energy": -0.17, "error": 0.04}]}
{"reactant": "C=C(F)C(P)SN", "reactions_ev": [{"product": "F/C(=C\\P)C[NH2+][S-]", "barrier": 1.53, "reaction_energy": 0.75, "error": 0.02, "type": "[2,3] sigmatropic shift"}, {"product": "NSC/C(F)=C\\P", "barrier": 1.57, "reaction_energy": -0.08, "error": 0.03, "type": "[1,3] shift of a group"}, {"product": "C/C(F)=C/P.N=S", "barrier": 1.61, "reaction_energy": 1.54, "error": 0.09}, {"product": "C=C(F)C=P.NS", "barrier": 1.88, "reaction_energy": 0.88, "error": 0.02}, {"product": "C=C(F)C=S.NP", "barrier": 1.94, "reaction_energy": 0.37, "error": 0.02}, {"product": "C[C@@]1(F)P[C@H]1SN", "barrier": 2.62, "reaction_energy": -0.11, "error": 0.09}, {"product": "C[C@@]1(F)P[C@@H]1SN", "barrier": 2.71, "reaction_energy": -0.1, "error": 0.02}, {"product": "C#CC(P)SN.F", "barrier": 3.26, "reaction_energy": 1.21, "error": 0.02, "type": "loss of hydrogen fluoride"}, {"product": "F[C@@H]1CNS[C@@H]1P", "barrier": 4.25, "reaction_energy": -0.51, "error": 0.02}]}